Ring closure (ring of 5): 4 computed examples (gas phase, electronic energies; machine-learned potential)

barrier, reaction energy in kcal/mol
C#CN(C=C)/C=C/C>>C/C=C/[N+]1=CCC=[C-]1  40.0 ± 0.6  10.3 ± 0.6
C=[O+]Cc1ccncc1>>C1=[N+]=CC2COCC2=C1  15.3 ± 0.6  5.4 ± 0.6
CN(N)C(=C=S)CNS>>CN(N)C1=C([S-])[SH+]NC1  13.0 ± 0.6  8.1 ± 0.6
C=C(N=C=CSCC)PC>>CCSC1[C]N=C(PC)C1  49.7 ± 0.7  36.6 ± 2.1